Calculated reactions, lowest barriers found (gas phase, electronic energies; products apart, ions in contact; closed-shell steps only; machine-learned potential)

Reactions of CCC(F)C(C)(C)Br

| product | barrier (kcal/mol) | reaction energy (kcal/mol) |
|---|---|---|
| Br.C=C(C)C(F)CC | 51.4 ± 0.6 | +23.1 ± 0.6 |
| Br.CCC(F)=C(C)C | 52.9 ± 0.6 | +21.1 ± 0.6 |
| C/C=C/C(C)(C)Br.F | 63.0 ± 0.6 | +13.9 ± 0.6 |
| C/C=C\C(C)(C)Br.F | 67.2 ± 0.6 | +17.7 ± 0.6 |

Reactions of N=CNC1=CCC(Cl)(Cl)SC1

| product | barrier (kcal/mol) | reaction energy (kcal/mol) |
|---|---|---|
| N/C=N/C1=CCC(Cl)(Cl)SC1 | 43.9 ± 0.8 | -2.9 ± 0.8 |
| C#N.N=C1CCC(Cl)(Cl)SC1 | 47.6 ± 0.8 | +9.8 ± 0.8 |
| C=CC(=C)NC=N.S=C(Cl)Cl | 52.4 ± 0.8 | +38.4 ± 0.8 |
| CSC(Cl)(Cl)CC=C=NC=N | 113.2 ± 0.8 | +30.8 ± 0.8 |

Reactions of N[C@H]1N[C@@H]1Cc1ccccc1

| product | barrier (kcal/mol) | reaction energy (kcal/mol) |
|---|---|---|
| N=CC(N)Cc1ccccc1 | 48.1 ± 0.8 | -12.8 ± 0.8 |
| C1=NC1Cc1ccccc1.N | 59.0 ± 0.8 | +26.1 ± 0.8 |
| N/C=N/CCc1ccccc1 | 66.3 ± 0.8 | -19.9 ± 0.8 |
| N[C@@H]1[C@H]2CC3=CC=CC[C@@H]3N12 | 84.1 ± 0.9 | +22.0 ± 0.8 |
| N[C@@]12N[C@@H]1CC1=CCC=C[C@@H]12 | 92.3 ± 0.9 | +14.5 ± 0.8 |

Reactions of O=C(/C=C(\[O-])CCF)CC(F)(F)F

| product | barrier (kcal/mol) | reaction energy (kcal/mol) |
|---|---|---|
| O=C(C[CH-]F)CC(=O)CC(F)(F)F | 60.7 ± 0.9 | +56.2 ± 0.9 |
| C=C/C([O-])=C/C(=O)CC(F)(F)F.F | 64.8 ± 0.9 | +12.8 ± 0.9 |
| O=C(CCF)C/C([O-])=C\C(F)(F)F | 69.0 ± 0.9 | +12.0 ± 0.9 |
| O=C(C/C([O-])=C/CF)CC(F)(F)F | 72.8 ± 0.9 | +14.9 ± 0.9 |
| O=C1CCC1C(=O)CC(F)(F)F.[F-] | 76.1 ± 0.9 | +22.1 ± 0.9 |
| O=C(CC(F)(F)F)C(F)C1([O-])CC1 | 81.2 ± 2.2 | +44.9 ± 0.9 |
| C=C([O-])C(CF)C(=O)CC(F)(F)F | 103.4 ± 1.0 | +22.9 ± 0.9 |

Reactions of CNN(C)[C@H]1O[C@@H]1C

| product | barrier (kcal/mol) | reaction energy (kcal/mol) |
|---|---|---|
| CNN(C)C(C)C=O | 43.8 ± 0.6 | -15.5 ± 0.6 |
| C=CC(O)N(C)NC | 62.6 ± 0.6 | -7.8 ± 0.6 |
| CCC(=O)N(C)NC | 68.0 ± 2.1 | -37.9 ± 0.6 |
| C=N[C@H]1O[C@@H]1C.CN | 68.8 ± 0.6 | -3.4 ± 0.6 |
| C[NH2+]N(C)[C-]1OC1C | 70.8 ± 0.6 | +65.7 ± 0.6 |
| C=N.CN[C@H]1O[C@@H]1C | 72.8 ± 0.6 | -2.2 ± 0.6 |

Reactions of N#CC[C@H]1N[C@H]1c1ccc(N)cc1

| product | barrier (kcal/mol) | reaction energy (kcal/mol) |
|---|---|---|
| N#CCC/N=C/c1ccc(N)cc1 | 70.7 ± 0.9 | -13.8 ± 0.9 |